Addition: 25 computed examples (gas phase, electronic energies; relative to separate molecules; closed-shell steps only; ±0.8 kcal/mol)

reaction energy, barrier in kcal/mol
- B.ClCc1ccc[nH]1 → BC1(CCl)C=CCN1: -3, 29
- C#Cc1ccc[nH]1.NN → N[NH2+]/C=[C-]\c1ccc[nH]1: +29, 29
- B.c1ccc(-c2ccc[nH]2)cc1 → B[C@@H]1C=C[C@@H](c2ccc[nH]2)C=C1: +3, 34
- C=P.Cc1ccc[nH]1 → CC1=CC(CP)C=N1: -9, 37
- C=CO.Fc1ccc[nH]1 → C[C@H](O)[C@H]1C=CN=C1F: -15, 38
- CS.Cc1ccc[nH]1 → CS[C@H]1C=C[C@H](C)N1: +3, 39
- C=P.[SiH3]c1ccc[nH]1 → C=PC1([SiH3])C=CCN1: +6, 40
- CC(=O)Cc1ccc[nH]1.O=CO → CC(=O)/C=C1/NC=CC1C(O)O: +11, 40
- [SiH4].c1cc[nH]c1 → [SiH3]C1C=CCN1: +2, 41
- Brc1ccc[nH]1.C1=CCC=C1 → BrC1(C2C=CC=C2)CC=CN1: -9, 41
- CS.OCCc1ccc[nH]1 → CS[C@H]1C=C[C@H](CCO)N1: +7, 42
- C=COC.O=Cc1ccc[nH]1 → CO[C@H](C)[C@H]1C=NC(C=O)=C1: +1, 44
- BO.CC(C)(C)c1ccc[nH]1 → BO[C@H]1C=C[C@H](C(C)(C)C)N1: +9, 44
- CS[C@H]1C[C@H]1S.O=C(O)C1CN1 → CS[C@H]1C[C@H]1SC(O)(O)[C@H]1CN1: +1, 46
- FC(F)(F)Oc1ccc[nH]1.S → FC(F)(F)OC1=CCC(S)N1: 0, 48
- CC(=O)O.FCc1ccc[nH]1 → CC(O)(O)C1C=CN=C1CF: +16, 50
- COC(=O)c1ccc[nH]1.O=CO → COC(=O)c1cccn1C(O)O: -1, 50
- C#N.CC(=O)c1ccc[nH]1 → CC(=O)C1=NC=CC1C=N: +14, 51
- BO.N#Cc1ccc(-c2ccc[nH]2)cc1 → BOC1CC=C(c2ccc(C#N)cc2)N1: +5, 54
- O=CO.OB(O)c1ccc[nH]1 → OB(O)C1=CC(C(O)O)C=N1: +20, 54
- N#Cc1ccc[nH]1.c1cc[nH]c1 → N#C[C@]1([C@H]2C=CC=N2)CC=CN1: +18, 59
- Clc1ccc[nH]1.c1cc[nH]c1 → Clc1ccc(C2C=CCN2)[nH]1: +1, 60
- [SiH4].c1cc[nH]c1 → [SiH3]C1C=CNC1: -3, 64
- C#N.O=C(O)c1ccc[nH]1 → N=Cn1cccc1C(=O)O: -9, 71
- FC(F)c1ccc[nH]1.Oc1ccccc1 → OC1(C(F)(F)c2ccc[nH]2)C=CCC=C1: +9, 73